Loss of ethanol, calculated reaction energy and barrier (electronic energies, gas phase; products apart; closed-shell steps only; ±0.5 kcal/mol)

(reaction energy, barrier; kcal/mol)
- CCO[C@@]1(O)CC[C@@H](C)O1 → CC1CCC(=O)O1.CCO: +1, 38
- CCOC(=O)CCN → CCO.NCC=C=O: +43, 78
- CCOC(C)CC → C=CCC.CCO: +19, 69
- CCOC1CCCC1 → C1=CCCC1.CCO: +16, 72
- CCO[C@@]1(O)CC[C@@H](C)O1 → CC1CC=C(O)O1.CCO: +26, 63
- CCON(C)C(C)=N → C=NC(C)=N.CCO: -13, 61
- CCOC(=O)CCN → CCO.O=C1CCN1: +27, 63